Retro-[4+2] cycloaddition, calculated reaction energy (gas phase, no zero-point energy; products apart; closed-shell steps only; ±3 kJ/mol)

reaction energy in kJ/mol
COC1=C=NCC(C)O1 | C=NC#COC.CC=O | +84
PC1=C=C(S)CCS1 | C=C(S)C#CP.C=S | +118
CC1=CCC(C)NO1 | C=CC(C)=O.CC=N | -46
F[C@]12N=C[C@H](CO1)CS2 | C=O.FC1=NC=CCS1 | +102
OC1SC=C=C(F)N1S | C#C/C(F)=N/S.OC=S | +4
PC1=C=C(S)CCS1 | C=C.PC(=S)C#CS | +113
C=C1CCC=C(/N=C\O)O1 | C=C=C.C=CC(=O)/N=C\O | +137
COC1=C=NCC(C)O1 | C=CC.COC(=O)C#N | -178
C=C1CC=C(C)C(=O)O1 | C=C=O.C=CC(C)=C=O | +196
F[C@]12N=C[C@H](CO1)CS2 | C=S.FC1=NC=CCO1 | +142
CC1=CNCOC1C | C/C=C(/C)C=N.C=O | +108
CC1(CN)OCC=NO1 | C=CN=O.CC(=O)CN | +127